[1,3] hydrogen shift, calculated barrier and reaction energy (gas phase, no zero-point energy; closed-shell steps only; machine-learned potential)

(barrier, reaction energy; kcal/mol)
CCSC(=C=NCS)CC>>CCSC(=C=[NH+]C[S-])CC  39.8 ± 0.7  30.3 ± 0.7
C[SiH](N)C(=O)CN>>C/[Si](N)=C(\O)CN  64.8 ± 0.5  29.6 ± 0.5
C=C(N)[C@@H]1OCC[C@@]1(F)C#N>>C=C([NH3+])[C-]1OCCC1(F)C#N  69.7 ± 0.8  52.3 ± 0.8
C/C(=C\CC=O)CCl>>C/C(=C\C=C\O)CCl  67.0 ± 0.6  2.6 ± 0.6
OC1=C2N=CC2CC=N1>>[O-]C1=C2N=CC2CC=[NH+]1  41.4 ± 0.7  18.3 ± 0.6
CCCC(=O)[SiH](C)OC>>CC/C=C(\O)[SiH](C)OC  69.8 ± 0.6  3.5 ± 0.6
C=C1NC=C1C(=O)F>>CC1=NC=C1C(=O)F  69.2 ± 0.6  21.1 ± 0.6
C=C(F)C(C)C(C)=O>>C=C(F)/C(C)=C(/C)O  69.2 ± 0.6  5.9 ± 0.6
S=C(S)CC#CCl>>SC(S)=CC#CCl  52.0 ± 0.5  3.2 ± 0.5
N=C=C(O)CP(N)S>>N=C=C(O)CP([NH3+])[S-]  29.9 ± 0.6  7.0 ± 0.6
CC/C=C(\C)NCF>>CCC/C(C)=N/CF  64.4 ± 0.6  -0.1 ± 0.6
Nc1noc(=O)o1>>N=c1[nH]oc(=O)o1  65.0 ± 0.5  11.6 ± 0.5
C/N=N/C1=CC(C)S1>>C=NNC1=CC(C)S1  68.2 ± 0.6  0.5 ± 0.6
N/C=C1/S[C@@H](F)[C@@H](Cl)[C@@H]1N>>N=C[C@@H]1S[C@@H](F)[C@@H](Cl)[C@@H]1N  73.0 ± 0.7  4.0 ± 0.7
N=C(N)C(S)=C=O>>N=C(N)C(=S)C=O  61.4 ± 2.1  3.4 ± 0.5